Partners for COCOC(C)=O: lowest calculated barriers found (electronic energies, gas phase; reactants and products apart; closed-shell steps only)

| partner | products | barrier (kcal/mol) | reaction energy (kcal/mol) |
|---|---|---|---|
| phosphaethene | C=C(OCOC)OPC | 30.5 ± 0.6 | -7.2 ± 0.6 |
| isoprene | C=C(C)CCOC(=C)OCOC | 52.8 ± 0.5 | 17.1 ± 0.5 |
| vinyl alcohol | COCOC(C)(O)CC=O | 27.9 ± 0.4 | -5.5 ± 0.4 |
| acetic acid | COCOC(C)(O)OC(C)=O | 12.5 ± 0.5 | 2.8 ± 0.5 |
| hydrogen chloride | COCOC(C)(O)Cl | 20.0 ± 0.6 | 5.0 ± 0.6 |
| N,N-dimethylvinylamine | C=C(OCOC)OC(C)N(C)C | 34.1 ± 0.8 | 11.3 ± 0.8 |
| hydrogen fluoride | COCOC(C)(O)F | 30.6 ± 0.6 | -1.4 ± 0.6 |
| phosphine | COCOC(C)(O)P | 55.3 ± 0.6 | 5.2 ± 0.6 |
| methanol | COCOC(C)(O)OC | 38.8 ± 0.4 | -1.6 ± 0.4 |
| trimethylphosphine | CC(=O)OCO.CCP(C)C | 99.9 ± 0.8 | -12.2 ± 0.8 |